Calculated relative energies of isomers, kcal/mol (electronic energies, gas phase; best shapes found; ±0.6 kcal/mol)

CC1=N[C@@H](C)[C@@H](F)O1 < C=CC(F)NC(C)=O < CC(=O)NC/C=C\F < CC(=O)NC/C=C/F < C=C1N[C@@H](C)[C@@H](F)O1 < C=C1NCCC(F)O1 < C=CC(F)OC(C)=N
0, 5, 9, 10, 15, 18, 20

---

N=C1CCCC(CN)O1 < CC(=O)NC/C=C/CN < CC(=N)OC1CCNC1 < C=CC(CN)OC(C)=N
0, 2, 5, 17

---

Clc1ccc(C2CP2)cc1 < P/C=C/c1ccc(Cl)cc1 < P=C[C@@H]1C2=CC=C(Cl)C[C@@H]21
0, 1, 64

---

C=COCC(=O)ON < C=C(ON)OCC=O < C=CO/C=C(/O)ON
0, 18, 27

---

C1=[O+]CCC1 < C=CC[O+]=C < C[CH+]CC=O < [CH+]1CCOC1
0, 33, 34, 55

---

COC(O)C(=N)O < COCC(=O)NO < COC/C(O)=N/O < CO/C=C(\O)NO < CO/C=C(\[O-])[NH2+]O
0, 30, 34, 53, 71

---

CC(=N)P(S)COC(C)CN < CC(N)=P(=S)COC(C)CN ≈ C=C(N)P(S)COC(C)CN < C[C@@H](CN)OC[C@]1(N)CP1S < CC(CN)OP(S)CC[C]N
0, 2, 2, 4, 15

---

CC(=O)[C@@H]([SiH3])[C@@H](C)/C(C)=C/S ≈ CC(=O)[C@@H]([SiH3])[C@@H](C)/C(C)=C\S < C=C1O[C@@H](S)[C@@H](C)[C@H](C)[C@H]1[SiH3] < C/C=C(\C)C(S)O/C(C)=C\[SiH3]
0, 0, 6, 18

---

CC1(C)COC(O)C1 < C[C@H]1CO[C@@H](C)OC1 < C=C(C)COC(C)O
0, 6, 16

---

ClCC1CP1 < P=CCCCl < P/C=C\CCl < C=CC(P)Cl < P[C@@H]1C[C@@H]1Cl
0, 4, 6, 7, 13